Easiest reactions found, calculated (electronic energies, gas phase; relative to separate molecules; closed-shell steps only; from a machine-learned potential)

C=C1C=CC1F.CC1(CN)NO1

| product | barrier (kcal/mol) | reaction energy (kcal/mol) |
|---|---|---|
| C[C@]1(CN)NC[C@]2(C=C[C@H]2F)O1 | 43.2 ± 2.2 | -70.8 ± 0.8 |